Computed barriers and reaction energies (electronic energies, gas phase; relative to separate molecules; closed-shell steps only)

CC(C)[CH2:1][C:2](C)(C)[N:3]=O>>CC(C)[CH2:1][N+:3]([O-])=[C:2](C)C
broken C1–C2; formed C1–N3
ΔE -5.0 ± 0.7 kcal/mol   barrier 54.5 ± 0.6 kcal/mol

---

C=CC(C(C(=C)N)=[CH2:2])=[CH2:1]>>C=CC1=C(C(=C)N)[CH2:2][CH2:1]1
formed C1–C2
ΔE +1.7 ± 0.6 kcal/mol   barrier 42.8 ± 0.6 kcal/mol

C=C(C(=C)[C:3](N)=[CH2:4])[CH:2]=[CH2:1]>>C=C1C(=C)[C@:3]2(N)[CH2:1][C@H:2]1[CH2:4]2
formed C1–C3, C2–C4
ΔE -0.7 ± 0.6 kcal/mol   barrier 46.8 ± 2.1 kcal/mol

C=C(C(=C)[CH:2]=[CH2:1])C(=[CH2:3])[NH2:4]>>C=C1C(=C)[CH:2]([CH3:1])[CH2:3]C1=[NH:4]
broken N4–H5; formed C1–H5, C2–C3
ΔE -19.4 ± 0.6 kcal/mol   barrier 50.9 ± 0.6 kcal/mol

---

C[C@:1]1(Cl)C[C@:2]1(C1C=C1)[CH3:3]>>C[CH:1](Cl)C[C:2](C1C=C1)=[CH2:3]
broken C1–C2, C3–H4; formed C1–H4
ΔE -7.7 ± 0.6 kcal/mol   barrier 66.4 ± 2.1 kcal/mol

C[C@:1]1(Cl)C[C@@:2]1(C)[CH:3]1C=C1>>C[CH:1](Cl)C[C:2](C)=[C:3]1C=C1
broken C1–C2, C3–H4; formed C1–H4
ΔE -5.0 ± 0.6 kcal/mol   barrier 71.2 ± 2.1 kcal/mol

---

CC[C@@H:1]1[C@@H](F)[O:2]1.O=C1NCC[NH:3]1>>CC[C@H:1]([C@@H](F)[OH:2])[N:3]1CCNC1=O
broken C1–O2, N3–H4; formed C1–N3, O2–H4
ΔE -40.1 ± 0.8 kcal/mol   barrier 40.0 ± 0.9 kcal/mol

---

FC[CH:1]=[C:2]=S.[O-]C1=[CH:3]C[NH+:4]=N1>>[O-]C1=N[NH+:4]2C[CH:3]1[C:2](=S)[CH:1]2CF
formed C1–N4, C2–C3
ΔE -49.2 ± 0.8 kcal/mol   barrier 10.0 ± 0.8 kcal/mol

C1=C([O-:3])N=[NH+:4]C1.FC[CH:1]=C=[S:2]>>FC[CH2:1][C][S:2][O:3]C1=CC[N:4]=N1
broken N4–H5; formed C1–H5, S2–O3
ΔE -9.3 ± 0.8 kcal/mol   barrier 24.0 ± 0.8 kcal/mol

---

CC1=[C:1]([OH:2])[C@@H:3](C=[S:4])[C@@H]2O[C@H]12>>CC([C@H]1O[C@H]1/[CH:3]=C/[SH:4])=[C:1]=[O:2]
broken C1–C3, O2–H5; formed S4–H5
ΔE +12.3 ± 0.7 kcal/mol   barrier 31.5 ± 0.8 kcal/mol

CC1=C(O)[C@@H:1](C=[S:2])[C@@H:3]2[O:4][C@H:5]12>>CC1=C(O)[CH:1]=C[S:2][CH:5]1[CH:3]=[O:4]
broken C1–C3, O4–C5; formed S2–C5
ΔE -25.9 ± 0.7 kcal/mol   barrier 33.0 ± 0.7 kcal/mol

CC1=C(O)[C@@H:1](C=S)[C@@H]2[O:2][C@H:3]12>>CC1=[CH:3]C([OH:2])[C:1](C=S)=C1O
broken C1–H4, O2–C3; formed O2–H4
ΔE -31.6 ± 0.7 kcal/mol   barrier 49.0 ± 0.7 kcal/mol